Substituent effects on [R]CO with isoprene (addition), calculated (gas phase, no zero-point energy; relative to separate molecules; closed-shell steps only; lowest routes found)

R = dimethylphosphino: C=CC(=C)C.CP(C)CO → C=CC(C)COCP(C)C

barrier, reaction energy (kJ/mol)
cyano: 232 ± 3, -46 ± 3
fluoro: 237 ± 2, -55 ± 2
dimethylphosphino: 240 ± 3, -44 ± 3
chloro: 240 ± 2, -45 ± 2
H: 240 ± 1, -45 ± 1
fluoromethyl: 245 ± 3, -36 ± 3
hydroxymethyl: 262 ± 2, -40 ± 2